Retro-[2+2] cycloaddition, calculated reaction energy (gas phase, electronic energies; products apart; closed-shell steps only)

(reaction energy; kJ/mol)
- O=C1CC2([BH2-][NH2+]2)O1 → C=C1[BH2-][NH2+]1.O=C=O: -27 ± 2
- NOCN1COC1 → C=NCON.C=O: 10 ± 2
- CSC1(Cl)C=NO1 → C#N.CSC(=O)Cl: -234 ± 2
- C[C@H]1S[C@@H](F)[C@@H]1O → CC=S.O/C=C\F: 122 ± 2
- CC[C@]1(C)C[C@H](C)N1C → C/C=N/C.C=C(C)CC: 56 ± 3
- COC#C[C@]12CC[C@H]1C(=O)S2 → COC#CC1=CCC1.O=C=S: 10 ± 3
- CC1=CCO1 → C#CC.C=O: 90 ± 1
- CO[C@H]1S[C@@H](C)[C@@H]1C → C/C=C/OC.CC=S: 117 ± 2
- CO[C@H]1S[C@@H](C)[C@@H]1C → C/C=C/C.COC=S: 68 ± 2
- C[C@H]1CC[C@H]1[C@](C)(F)S → C/C=C\C(C)(F)S.C=C: 101 ± 3